Substituent effects on [R]CC(=O)OC with ethanol (addition), computed (gas phase, electronic energies; relative to separate molecules; lowest routes found)

R = 4-fluorophenyl: CCO.COC(=O)Cc1ccc(F)cc1 → CCOC(O)(Cc1ccc(F)cc1)OC

R,barrier / kcal/mol,reaction energy / kcal/mol
methylthio,41.6 ± 0.7,1.4 ± 0.7
oxiranyl,40.8 ± 0.5,0.0 ± 0.4
bromo,39.0 ± 0.6,-2.8 ± 0.6
dihydroxyboryl,46.5 ± 0.8,1.4 ± 0.8
hydroxymethyl,39.9 ± 0.4,3.5 ± 0.4
4-fluorophenyl,37.6 ± 1.1,-0.3 ± 1.1
H,38.9 ± 0.3,0.9 ± 0.3